Isomers, calculated energies in kcal/mol (gas phase, no zero-point energy; best shapes found)

COC(O)C1=NCC=C1C < COC(O)C1=C(C)CC=N1 < CO[C@H](O)C1=NC=C[C@@H]1C < C=C1CCN=C1C(O)OC
0.0, 4.0 ± 0.7, 5.6 ± 0.7, 5.7 ± 0.7

---

CCC1(C)CNCN=C1Br < C=N[C@H](Br)[C@](C)(C=N)CC < CC/C(C)=C\NC/N=C/Br < CC/C(C)=C/NC/N=C/Br
0.0, 16.0 ± 0.7, 21.0 ± 0.7, 21.3 ± 0.7

---

C=C1C=CC(OC)=N1 < C=[O+][c-]1ccc(C)n1 < CC#CC1N=C1OC < COC1=NC(C)=C=C1 < COC1=C=CC(C)=N1
0.0, 36.6 ± 2.1, 61.8 ± 2.1, 68.1 ± 2.1, 70.3 ± 2.1

---

CN(C)CN=C=[O+]C(C)(C)C < CC(C)C[O+]=C=NCN(C)C < CC(C)=[O+][C]N(C)CN(C)C
0.0, 12.4 ± 0.8, 29.1 ± 0.8